[1,6] hydrogen shift, calculated reaction energy and barrier (gas phase, no zero-point energy; closed-shell steps only; from a machine-learned potential)

(reaction energy, barrier; eV)
NC1=C=NC=C(P[SiH3])SN1>>N=C1[C]N=CC(P[SiH3])SN1  0.42 ± 0.03  2.76 ± 0.03
C=CC(=C=NCCO)CO>>C/C=C(\[C]/N=C\CO)CO  0.84 ± 0.03  2.59 ± 0.03
C=C(CN(N)CS)N=O>>CC(CN(N)C[S-])=[N+]=O  0.90 ± 0.09  2.04 ± 0.09
C#CNC#CC=C>>C=C=C=C=[NH+][C-]=C  1.79 ± 0.02  2.48 ± 0.02